Computed reactions and their energies (gas phase, no zero-point energy; products apart; closed-shell steps only; from a machine-learned potential, ±3 kJ/mol)

reactant: N=C=NC[CH2:4][CH2:3][CH2:2]C#[CH:1]
product: C(=[CH2:1])=[CH2:2].N=C=NC[CH:4]=[CH2:3]
bonds: broken C2–C3, C4–H5; formed C1–H5
reaction energy: 106 kJ/mol

reactant: C#CCCCC[N:1]=C=[NH:2]
product: C#CCCCC[NH:1]C#[N:2]
bonds: broken N2–H3; formed N1–H3
reaction energy: -17 kJ/mol

reactant: C#CCC[CH2:1][CH2:2]N=C=[NH:3]
product: C#CCC[CH3:1].C(N=[CH2:2])#[N:3]
bonds: broken C1–C2, N3–H4; formed C1–H4
reaction energy: 85 kJ/mol